[1,3] hydrogen shift, calculated (electronic energies, gas phase; closed-shell steps only; ±0.6 kcal/mol)

(barrier, reaction energy; kcal/mol)
C=C(N)SC=C=O | CC(=N)SC=C=O | 58 | -9
CC1=NC=CCN1 | C=C1NC=CCN1 | 62 | 11
COC(=O)/C=C\S | COC(O)=C=CS | 77 | 45
CC(C)(O)CC(=O)CS | CC(C)(O)C/C(O)=C\S | 68 | 9
C=CC(=O)OCS(C)=O | C=CC(=O)O[CH-][S+](C)O | 49 | 31
CC1=NCC(N)(N)CC1=O | CC1=NCC(N)(N)C=C1O | 72 | 8